Calculated reactions, lowest barriers found (gas phase, electronic energies; products apart; ±1.5 kJ/mol)

{"reactant": "N=C/C=C/N", "reactions_kj_mol": [{"product": "NC1C=CN1", "barrier": 195, "reaction_energy": 99, "type": "ring closure (ring of 4)"}, {"product": "N=C=CC=N.[H][H]", "barrier": 435, "reaction_energy": 175, "type": "loss of hydrogen"}]}